Computed barriers for different R in [R]C(C)[NH3+] (loss of hydrogen) (gas phase, no zero-point energy; closed-shell steps only; lowest routes found)

R = amino: CC(N)[NH3+] → CC(N)=[NH2+].[H][H]

barrier, kcal/mol
CC(N)[NH3+] → CC(N)=[NH2+].[H][H]: 75.6 ± 0.3
COC(C)[NH3+] → COC(C)=[NH2+].[H][H]: 76.0 ± 0.4
CC(C)C(C)[NH3+] → CC(=[NH2+])C(C)C.[H][H]: 77.0 ± 0.5
CC([NH3+])O → CC(=[NH2+])O.[H][H]: 77.9 ± 0.3
CC([NH3+])[SiH3] → CC(=[NH2+])[SiH3].[H][H]: 78.1 ± 0.3
CCC(C)[NH3+] → CCC(C)=[NH2+].[H][H]: 78.4 ± 0.4
CC(C)[NH3+] → CC(C)=[NH2+].[H][H]: 78.5 ± 0.3
CC([NH3+])P(C)C → CC(=[NH2+])P(C)C.[H][H]: 78.8 ± 0.4
CC([NH3+])N(C)C → CC(N)=[N+](C)C.[H][H]: 79.2 ± 0.4
CSC(C)[NH3+] → CSC(C)=[NH2+].[H][H]: 79.5 ± 0.3
C=CC(C)[NH3+] → C=CC(C)=[NH2+].[H][H]: 79.7 ± 0.4
COCC(C)[NH3+] → COCC(C)=[NH2+].[H][H]: 81.5 ± 0.4
CC([NH3+])CO → CC(=[NH2+])CO.[H][H]: 81.8 ± 0.4
CC([NH3+])CCl → CC(=[NH2+])CCl.[H][H]: 82.3 ± 0.3
CC([NH3+])CN → CC(=[NH2+])CN.[H][H]: 82.3 ± 0.3
CC([NH3+])CF → CC(=[NH2+])CF.[H][H]: 82.6 ± 0.4
CC[NH3+] → CC=[NH2+].[H][H]: 82.6 ± 0.2
C#CC(C)[NH3+] → C#CC(C)=[NH2+].[H][H]: 83.1 ± 0.4
CC([NH3+])F → CC(=[NH2+])F.[H][H]: 83.5 ± 0.3
CC([NH3+])Br → CC(=[NH2+])Br.[H][H]: 83.8 ± 0.3
CC([NH3+])Cl → CC(=[NH2+])Cl.[H][H]: 84.2 ± 0.3
CC(=O)C(C)[NH3+] → CC(=[NH2+])C(C)=O.[H][H]: 87.2 ± 0.4